Computed reactant, transition state and product (gas phase, no zero-point energy; ±0.03 eV)

C/N=C(\CS(C)(=O)=O)S(C)=O → [CH2-][S+](O)/C(CS(C)(=O)=O)=N/C ([1,3] hydrogen shift)

Start (Å)
C -0.81 0.05 -0.38
C 0.56 -0.53 -0.23
N 0.94 -1.73 -0.22
C 0.00 -2.83 -0.32
S -1.61 0.28 1.23
C -1.73 2.03 1.40
O -0.71 -0.22 2.23
O -2.93 -0.27 1.12
S 1.86 0.71 0.07
C 2.67 0.49 -1.52
O 1.18 2.03 0.02
H -0.74 1.04 -0.85
H -1.47 -0.59 -0.96
H 0.29 -3.46 -1.16
H 0.09 -3.42 0.59
H -1.04 -2.53 -0.43
H -2.13 2.20 2.40
H -2.41 2.41 0.64
H -0.73 2.45 1.29
H 1.97 0.74 -2.31
H 3.00 -0.55 -1.59
H 3.52 1.16 -1.53

Saddle point (Å), 2.30 eV above the start
C -0.76 -0.10 -0.40
C 0.62 -0.64 -0.17
N 1.02 -1.82 -0.03
C 0.11 -2.95 -0.06
S -1.58 0.30 1.16
C -1.76 2.05 1.12
O -0.68 -0.04 2.22
O -2.88 -0.30 1.11
S 1.94 0.59 0.03
C 2.62 0.64 -1.58
O 1.21 1.98 -0.24
H -0.72 0.81 -1.00
H -1.40 -0.83 -0.89
H 0.38 -3.58 -0.90
H 0.26 -3.52 0.85
H -0.95 -2.68 -0.14
H -2.19 2.31 2.09
H -2.44 2.32 0.32
H -0.78 2.50 0.99
H 1.70 1.87 -1.30
H 2.35 -0.23 -2.18
H 3.70 0.78 -1.52

Product (Å), 1.38 eV from the start
C -0.50 -0.29 -0.59
C 0.88 -0.62 -0.08
N 1.26 -1.62 0.57
C 0.33 -2.67 0.95
S -1.71 0.12 0.69
C -1.86 1.87 0.62
O -1.16 -0.24 1.97
O -2.95 -0.46 0.25
S 2.22 0.50 -0.52
C 2.30 0.38 -2.13
O 1.24 1.85 0.10
H -0.48 0.55 -1.29
H -0.94 -1.15 -1.09
H 0.79 -3.62 0.70
H 0.19 -2.62 2.02
H -0.65 -2.60 0.47
H -2.55 2.13 1.42
H -2.27 2.15 -0.34
H -0.88 2.31 0.79
H 1.87 2.56 0.27
H 1.43 0.22 -2.75
H 3.22 0.72 -2.57

Changing bonds at start, saddle and product (Å; atoms numbered as listed): C10–H20 1.09, 1.57, 3.27; O11–H20 2.78, 1.18, 0.96